Reactions found by calculation (gas phase, no zero-point energy; relative to separate molecules; products apart, ions in contact)

ClC[C:1]#[N+]C[OH:2] → ClC[C:1]1=NC[OH+:2]1 (ring closure (ring of 4)): formed C1–O2; barrier 147 ± 2 kJ/mol; reaction energy 130 ± 2 kJ/mol

Cl[CH2:1]C#[N+]C[OH:2] → Cl[CH:1]=C=NC[OH2+:2] ([1,5] hydrogen shift): broken C1–H3; formed H3–O2; barrier 189 ± 2 kJ/mol; reaction energy 155 ± 2 kJ/mol

OC[N+]#[C:1][CH2:2][Cl:3] → OC/N=[C:1](/[CH2+:2])[Cl:3] ([1,2] shift of a group): broken C2–Cl3; formed C1–Cl3; barrier 265 ± 2 kJ/mol; reaction energy 211 ± 2 kJ/mol

O[CH2:1][N+]#CCCl → O[C:1][N+]#CCCl.[H:2][H:3] (loss of hydrogen): broken C1–H2, C1–H3; formed H2–H3; barrier 389 ± 2 kJ/mol; reaction energy 312 ± 2 kJ/mol

O=C[C@H]1C[NH:1][C@H:2]([Br:3])[C@H]1F → O=C[C@H]1C[N:1]=[CH:2][C@H]1F.[BrH:3] (loss of hydrogen bromide): broken N1–H4, C2–Br3; formed Br3–H4; barrier 100 ± 3 kJ/mol; reaction energy 81 ± 3 kJ/mol

O=C[C@@H:1]1[C@H](F)[C@@H](Br)[NH:3][CH2:2]1 → O=C[CH2:1][C@H](F)[C@@H](Br)[N:3]=[CH2:2] (rearrangement): broken C1–C2, N3–H4; formed C1–H4; barrier 459 ± 3 kJ/mol; reaction energy 69 ± 3 kJ/mol

CC1(C)CC([SH:3])N([BH2:1])C1=[CH2:2] → CC1(C)CC2[N+](=C1[CH3:2])[BH2-:1][S:3]2 (rearrangement): broken S3–H4; formed B1–S3, C2–H4; barrier 182 ± 3 kJ/mol; reaction energy -8 ± 3 kJ/mol

B[N:1]1C(=C)C(C)(C)C[CH:2]1[SH:3] → B[NH:1]C(=C)C(C)(C)C[CH:2]=[S:3] (rearrangement): broken N1–C2, S3–H4; formed N1–H4; barrier 220 ± 3 kJ/mol; reaction energy 65 ± 3 kJ/mol

BN1C(=C)C(C)(C)[CH2:1][CH:2]1[SH:3] → BN1C(=C)C(C)(C)[CH:1]=[CH:2]1.[SH2:3] (loss of hydrogen sulfide): broken C1–H4, C2–S3; formed S3–H4; barrier 246 ± 3 kJ/mol; reaction energy 72 ± 3 kJ/mol

BN1C(=C)C(C)(C)[CH2:1][CH:2]1[SH:3] → BN(C(=C)C(C)(C)[CH3:1])[CH:2]=[S:3] (rearrangement): broken C1–C2, S3–H4; formed C1–H4; barrier 339 ± 3 kJ/mol; reaction energy 57 ± 3 kJ/mol

BN1C([SH:4])C[C:3](C)(C)[C:1]1=[CH2:2] → BN1C(C[CH:3](C)C)[S:4][CH2:2][C:1]1 (rearrangement): broken C1–C3, S4–H5; formed C2–S4, C3–H5; barrier 453 ± 3 kJ/mol; reaction energy 195 ± 3 kJ/mol

N/[C:3](S)=C/[CH2:4]F.N=C1C=N[C:2]1=[O:1] → N=C1C=N[C@@:2]1([OH:1])[C@:3](N)(S)/C=[CH:4]/F (addition): broken C4–H5; formed O1–H5, C2–C3; barrier 168 ± 4 kJ/mol; reaction energy -28 ± 4 kJ/mol